[R]CC(=N)C(=C)C: computed barriers against R (gas phase, no zero-point energy; products apart; closed-shell steps only; lowest routes found; ±0.6 kcal/mol)

R = cyclopropyl: C=C(C)C(=N)CC1CC1 → C=C(C)C#N.CC1CC1

R,barrier relative to R = H / kcal/mol,reaction energy / kcal/mol
chloromethyl,11.8,7.6
H,0.0,6.1
dimethylphosphino,7.5,7.2
silyl,7.1,6.3
cyclopropyl,9.3,7.5
ethynyl,6.6,7.4
(R = H: 91.8 kcal/mol)